Reactions found by calculation (gas phase, no zero-point energy; products apart; from a machine-learned potential, ±0.6 kcal/mol)

reactant: Cl[C:4]1([Cl:5])[CH:2]([OH:1])[O:3]1
product: Cl[C:4]([CH:2]=[O:1])=[O:3].[ClH:5]
bonds: broken O1–H6, C2–O3, C4–Cl5; formed Cl5–H6
reaction energy: -13.0 kcal/mol
barrier: 15.0 kcal/mol

* * *

reactant: CNC(=C=O)C(=[CH2:1])[CH:2](C)[O:3][CH3:4]
product: CNC(=C=O)/C([CH3:1])=[CH:2]/C.[O:3]=[CH2:4]
bonds: broken C2–O3, C4–H5; formed C1–H5
reaction energy: 12.1 kcal/mol
barrier: 53.3 kcal/mol